Isomers by computed energy, eV (gas phase, no zero-point energy; best shapes found; machine-learned potential, ±0.019 eV)

[OH+]=CCC(F)F  0.00
OC(F)C[CH+]F  1.11
C=C[OH+]C(F)F  1.12

CC(=[OH+])C1(O)CCOC1  0.00
C=C(O)C(=[OH+])CCOC  0.57
COCCC(=O)C(C)=[OH+]  0.59
COCCC(=[OH+])C(C)=O  0.64

CC(N)C(=S)/C=C/Cl  0.00
C[C@@H](N)[C@@]1(Cl)C=CS1  0.18
C[C@@H](N)C1=C[C@H](Cl)S1  0.20
C[C@H]1N[C@]12C[C@H](Cl)S2  0.54

COC(CC(=O)O)OC(C)=O  0.00
CC(=O)COC(O)CC(=O)O  0.30
COC(C=C(O)O)OC(C)=O  1.04
C=C(O)OC(CC(=O)O)OC  1.24
[CH]OC(CC(O)O)OC(C)=O  3.20